ClC1C=CCC1 with 6 partners: lowest computed barriers found (electronic energies, gas phase; relative to the pair in contact; products in contact; machine-learned potential, ±0.5 kcal/mol)

| partner | products | barrier (kcal/mol) | reaction energy (kcal/mol) |
|---|---|---|---|
| methanethiolate | CSC1C=CCC1.[Cl-] | 7.1 | -31.7 |
| ammonium | C1C[C@@H]2[Cl+][C@@H]2C1.N | 25.0 | +20.1 |
| cyanomethanide | N#CCC1C=CCC1.[Cl-] | 8.4 | -47.3 |
| hydronium | C1=CCC[CH+]1.Cl.O | 1.1 | -3.4 |
| hydroxide | Cl[C-]1C=CCC1.O | 3.4 | -1.5 |
| methoxymethyl cation | C[OH+]CC1C=C(Cl)CC1 | 5.8 | -22.1 |